Loss of acetylene, calculated reaction energy and barrier (gas phase, no zero-point energy; products apart; closed-shell steps only)

reaction energy, barrier in eV
C#CC(C)C/C=C/OC → C#C.C=CC/C=C/OC: +1.27 ± 0.02, 4.73 ± 0.02
C=CC1(C=O)CC1 → C#C.OC=C1CC1: +2.64 ± 0.01, 3.70 ± 0.01
C#C/C(C)=C(/O)OC=C → C#C.C#CC(C)C(=O)O: +0.41 ± 0.02, 2.24 ± 0.02
C=CC(C)/C=C/C(C)=O → C#C.C/C=C\CC(C)=O: +1.77 ± 0.02, 3.17 ± 0.02
C=CO/C(O)=C(\N=C)SCC → C#C.C=NC(SCC)C(=O)O: +0.46 ± 0.03, 2.29 ± 0.03